Loss of carbon monoxide, calculated (gas phase, electronic energies; products apart; closed-shell steps only)

(barrier, reaction energy; kcal/mol)
O=C/C=C\C=C\c1cccs1>>C=C/C=C/c1cccs1.[C-]#[O+]  74.9 ± 2.1  +2.8 ± 0.8
CC(C#N)(C=O)C(=O)F>>C/C(C#N)=C(\O)F.[C-]#[O+]  40.9 ± 0.6  +10.8 ± 0.6
CC(C#N)(C=O)C(=O)F>>CC(F)(C#N)C=O.[C-]#[O+]  91.2 ± 0.6  +16.4 ± 0.6
CO[C]Cc1ccc(Cl)cc1>>C=C1CC=C(Cl)[C@H]2C[C@@H]12.[C-]#[O+]  106.6 ± 0.8  -17.1 ± 0.8
CO[C]Cc1ccc(N)cc1>>C=C1CC=C(N)[C@H]2C[C@@H]12.[C-]#[O+]  97.8 ± 0.8  -24.5 ± 0.8
CO[C]CCC(=O)O>>CO[C]CCO.[C-]#[O+]  111.8 ± 0.3  +26.1 ± 0.3
O=C(O)[SiH2]Cl>>O[SiH2]Cl.[C-]#[O+]  30.9 ± 0.4  -18.7 ± 0.3
CC(C#N)(C=O)C(=O)F>>CC(=C=N)C(=O)F.[C-]#[O+]  44.3 ± 0.6  +10.8 ± 0.6
O=C(Br)[C@]12N[C@H]1OC2=O>>N=C(C=O)C(=O)Br.[C-]#[O+]  44.3 ± 0.7  -17.4 ± 0.6